Computed reactions, easiest found (gas phase, electronic energies; products apart, ions in contact)

Start: CC(=O)/C=C\C(C)N
1. C/C(O)=C/C=C(\C)N; Ea = 135 ± 2 kJ/mol, ΔE = +2 ± 2 kJ/mol  ([1,5] hydrogen shift)
2. C/C(O)=C/[C@@H]1C[C@H]1N; Ea = 256 ± 2 kJ/mol, ΔE = +69 ± 2 kJ/mol
3. C=C(O)/C=C\C(C)N; Ea = 284 ± 2 kJ/mol, ΔE = +48 ± 2 kJ/mol  ([1,3] hydrogen shift)
4. CC(=O)C[C@@H]1N[C@H]1C; Ea = 289 ± 2 kJ/mol, ΔE = +39 ± 2 kJ/mol
5. CC(O)=C=CC(C)N; Ea = 302 ± 2 kJ/mol, ΔE = +100 ± 2 kJ/mol  ([1,3] hydrogen shift)

* * *

Start: C=C(C)C(C)=[OH+]
1. CC1=C(C)[OH+]C1; Ea = 195 ± 1 kJ/mol, ΔE = +135 ± 1 kJ/mol  (ring closure (ring of 4))
2. C=C(O)[C+](C)C; Ea = 219 ± 1 kJ/mol, ΔE = +72 ± 1 kJ/mol  ([1,4] hydrogen shift)
3. C.C=C(C)C#[O+]; Ea = 303 ± 1 kJ/mol, ΔE = +94 ± 1 kJ/mol  (loss of methane)

* * *

Start: CC(=[OH+])CCl
1. C=C([OH2+])CCl; Ea = 203 ± 1 kJ/mol, ΔE = +111 ± 2 kJ/mol
2. CCC(=[OH+])Cl; Ea = 249 ± 2 kJ/mol, ΔE = +19 ± 2 kJ/mol
3. C[C+](Cl)CO; Ea = 252 ± 2 kJ/mol, ΔE = +108 ± 1 kJ/mol
4. C/C([OH2+])=C\Cl; Ea = 312 ± 2 kJ/mol, ΔE = +126 ± 2 kJ/mol  ([1,3] hydrogen shift)
5. CC#[O+].CCl; Ea = 330 ± 1 kJ/mol, ΔE = +47 ± 2 kJ/mol  (loss of chloromethane)

* * *

Start: CC1(F)C=CC=NC1
1. CC1(F)C=NC=CC1; Ea = 177 ± 2 kJ/mol, ΔE = +1 ± 2 kJ/mol  ([1,5] hydrogen shift)
2. Cc1cccnc1.F; Ea = 185 ± 2 kJ/mol, ΔE = -76 ± 2 kJ/mol  (loss of hydrogen fluoride)
3. C=N/C=C\C=C(/C)F; Ea = 192 ± 2 kJ/mol, ΔE = +76 ± 2 kJ/mol  (ring opening)
4. C=C1C=CC=NC1.F; Ea = 227 ± 3 kJ/mol, ΔE = +53 ± 2 kJ/mol  (loss of hydrogen fluoride)
5. CC1(F)C=C[CH-][NH+]=C1; Ea = 260 ± 2 kJ/mol, ΔE = +48 ± 2 kJ/mol  ([1,2] hydrogen shift)
6. F[C@@]12CNC=C[C@@H]1C2; Ea = 280 ± 2 kJ/mol, ΔE = +58 ± 2 kJ/mol
7. CN1C=CC=C(F)C1; Ea = 291 ± 2 kJ/mol, ΔE = +41 ± 2 kJ/mol  ([1,5] shift of a group)
8. C[C@@]1(F)C=N[C@H]2C[C@H]21; Ea = 323 ± 2 kJ/mol, ΔE = +44 ± 2 kJ/mol

* * *

Start: CSC([SiH3])N(C)CCP(C)C
1. C=S.CN(C[SiH3])CCP(C)C; Ea = 219 ± 3 kJ/mol, ΔE = +119 ± 3 kJ/mol
2. C=CP(C)C.CNC([SiH3])SC; Ea = 270 ± 3 kJ/mol, ΔE = +86 ± 3 kJ/mol

* * *

Start: CC(=O)NCC([SiH3])OC(C)=O
1. CC(=O)O[C@@H]1CN[C@@H](C)O[SiH2]1; Ea = 189 ± 3 kJ/mol, ΔE = -91 ± 3 kJ/mol
2. CC(=O)OC([SiH3])C/N=C(\C)O; Ea = 203 ± 3 kJ/mol, ΔE = +59 ± 3 kJ/mol  ([1,3] hydrogen shift)
3. CC1=NC[C@@H]([SiH3])O[C@@](C)(O)O1; Ea = 221 ± 3 kJ/mol, ΔE = +118 ± 3 kJ/mol
4. C=C([SiH3])OC(C)=O.CC(=N)O; Ea = 239 ± 3 kJ/mol, ΔE = +115 ± 3 kJ/mol
5. C.CC(=O)OC([SiH3])CN=C=O; Ea = 367 ± 3 kJ/mol, ΔE = +76 ± 3 kJ/mol  (loss of methane)
6. C=NC(C)=O.CC(=O)OC[SiH3]; Ea = 425 ± 3 kJ/mol, ΔE = +150 ± 3 kJ/mol

* * *

Start: NC(=C=CF)P(O)CF
1. NC(/C=C\F)=[P+](/[O-])CF; Ea = 81 ± 3 kJ/mol, ΔE = -24 ± 3 kJ/mol  ([1,4] hydrogen shift)
2. NC(/C=C/F)=[P+](/[O-])CF; Ea = 103 ± 3 kJ/mol, ΔE = -24 ± 3 kJ/mol  ([1,4] hydrogen shift)
3. NC#CCF.O=PCF; Ea = 127 ± 3 kJ/mol, ΔE = +119 ± 3 kJ/mol

* * *

Start: CC(=[OH+])C1CCC1
1. C=C.C=CC(C)=[OH+]; Ea = 170 ± 1 kJ/mol, ΔE = +84 ± 1 kJ/mol  (retro-[2+2] cycloaddition)
2. C.[O+]#CC1CCC1; Ea = 300 ± 1 kJ/mol, ΔE = +69 ± 1 kJ/mol  (loss of methane)
3. C[C@]1([OH2+])[C@@H]2CC[C@@H]21; Ea = 313 ± 1 kJ/mol, ΔE = +158 ± 1 kJ/mol